Calculated reaction energies (gas phase, electronic energies; products apart; closed-shell steps only; from a machine-learned potential, ±0.6 kcal/mol)

reaction, reaction energy (kcal/mol)
N/N=C1/N=C(C=O)C=C=C1S -> NN=C=N/C(C=O)=C\C#CS | +3.2
N/N=C1/N=C(C=O)C=C=C1S -> [NH2+]=NC1N=C(C=O)C=C=C1[S-] | +26.7
N/N=C1/N=C(C=O)C=C=C1S -> N=Nc1nc(C=O)ccc1S | -59.8
C=C1O[C@H]2C[C@@]2(N)O1 -> C=C=O.C=CC(N)=O | -15.4
C=C1O[C@H]2C[C@@]2(N)O1 -> C=C(N)C=O.C=C=O | -3.0
C=C1O[C@H]2C[C@@]2(N)O1 -> CC(=O)OC1C=C1N | -3.8
C=C1O[C@H]2C[C@@]2(N)O1 -> CC(=O)OC1(N)C=C1 | +2.2
C=C1O[C@H]2C[C@@]2(N)O1 -> C=C(O)OC1C=C1N | +23.1
C=C1O[C@H]2C[C@@]2(N)O1 -> C=C(O)OC1CC1=N | +21.3
NC[C@]1(F)[NH2+][BH2-][C@@H]1O -> F.NCC1=C(O)[BH2-][NH2+]1 | +17.8
NC[C@]1(F)[NH2+][BH2-][C@@H]1O -> [BH3-][NH2+]C(F)(C=O)CN | +11.1
C=CCCC(=O)C=[N+]=[N-] -> C=CCCc1cnno1 | +5.3
C=CCCC(=O)C=[N+]=[N-] -> O=C1CC[C@H]2C[C@@H]1N=N2 | -21.2
C=CCCC(=O)C=[N+]=[N-] -> C=CCCC=C=O.N#N | -33.3
C=CCCC(=O)C=[N+]=[N-] -> N#N.O=C1CC[C@H]2C[C@@H]12 | -52.7
C=CCCC(=O)C=[N+]=[N-] -> C=CCC1NN=CC1=O | -7.9
C=CCCC(=O)C=[N+]=[N-] -> CC1CC=C(C=[N+]=[N-])O1 | +2.7
C=CCCC(=O)C=[N+]=[N-] -> C=CCC/N=N\C=C=O | +27.2
C/C=C1\SN(C)OC1O -> C=NOC(O)C(=S)CC | -6.8
C/C=C1\SN(C)OC1O -> C/C=C(/C=O)SN(C)O | 0.0
C/C=C1\SN(C)OC1O -> C/C=C1\SC1O.CN=O | +34.0
C/C=C1\SN(C)OC1O -> CCC1=[S+]N(C)OC1[O-] | +43.2
C/C=C1\SN(C)OC1O -> CC[C@]12O[C@H]1ON(C)S2 | +14.5
CCC1=C2SCC2C1 -> C=C(CC)C1=CCS1 | -32.0
CCC1=C2SCC2C1 -> C=CCC(=C=S)CC | -25.6